Calculated relative energies of isomers, eV (electronic energies, gas phase; best shapes found; ±0.02 eV)

CN(C)c1cnc[nH]1 < CN(C)C1=NCN=C1 < CN(C)C1C=NC=N1 < C[NH+](C)c1c[n-]cn1
0.00, 0.24, 0.76, 1.07